Computed reactions, easiest found (electronic energies, gas phase; reactants and products apart; closed-shell steps only; ±0.7 kcal/mol)

reaction, barrier, reaction energy (kcal/mol)
CS(=O)(=O)OCS.NN>>CS(=O)(O)(NN)OCS,50.4,43.6
CCN/C(O)=C/NC(C)C>>CC[NH2+]/C([O-])=C/NC(C)C,44.8,21.4
CCN/C(O)=C/NC(C)C>>CCN=C=CNC(C)C.O,67.3,28.0
CCN/C(O)=C/NC(C)C>>C=CC.CCN/C(O)=C/N,75.5,20.2